Isomers by computed energy, kcal/mol (gas phase, no zero-point energy; best shapes found; ±0.6 kcal/mol)

FCc1cc(S)[nH]n1 < FCc1cc(S)n[nH]1 < FCC1=NNC(=S)C1 < FCC1=CC(S)N=N1 < FCc1cc([SH2+])n[n-]1
0.0, 1.3, 6.8, 30.2, 58.7

---

NSC1(C=O)CCC(=O)CN1 < O=C1CC[C@]2(NC1)SN[C@@H]2O < NS[C@]1(C=O)CC[C@@]2(O)CN21
0.0, 7.6, 20.5

---

C=CCc1cc(P(C)C)n[nH]1 < CP(C)c1cc(C2CC2)[nH]n1 < C=C/C=C1\CC(P(C)C)=NN1 < CP(C)[n+]1[c-]cc(C2CC2)[nH]1
0.0, 5.8, 19.2, 48.5

---

CC1=C[C@H](C)C[C@H]1PO < C[C@@H]1[C@@H]2[C@H](C)C[C@H]1P2O < CC(/C=P\O)=C/C(C)C
0.0, 0.5, 9.0

---

CC1=C(CN)C(Cl)C1=O < CC(=C=O)/C(=C/Cl)CN < CC1=C(CN)C(Cl)=C1O < C=C1[C@]2(CN)[C@@H](Cl)[C@]12O
0.0, 2.2, 49.0, 49.6

---

C=C(C)OC(=C)CC#N < C=C(C)OC1=CC(=N)C1 < C=C(C)OC(=C)C=C=N < C=C(C)OC1=CC(N)=C1
0.0, 20.4, 24.5, 57.5